Calculated reactions, lowest barriers found (electronic energies, gas phase; products apart; closed-shell steps only; machine-learned potential)

**C[C@H]1C(=O)SCN2O[Si@H]12**

| product | barrier (kJ/mol) | reaction energy (kJ/mol) | kind |
|---|---|---|---|
| C=NO[Si@@H]1SC(=O)[C@@H]1C | 96 ± 3 | -117 ± 3 |  |
| C[C@H]1C(=O)SC=[NH+][Si@@H]1[O-] | 112 ± 3 | -216 ± 3 |  |
| CC(=C=O)[SiH]1ON1CS | 214 ± 3 | 48 ± 3 |  |
| C[C@@H](C=O)[Si@H]1ON1C=S | 250 ± 3 | 48 ± 3 |  |
| CC1=C(O)SCN2O[SiH]12 | 250 ± 3 | 21 ± 3 | [1,3] hydrogen shift |

**C[C@H]1C=N[C@@H](CO)CO1**

| product | barrier (kJ/mol) | reaction energy (kJ/mol) | kind |
|---|---|---|---|
| C=O.CC1CN=CCO1 | 224 ± 3 | 89 ± 3 | loss of formaldehyde |
| C/C=C/NC(C=O)CO | 335 ± 3 | 22 ± 3 |  |

**NC1(C(O)F)CCC1**

| product | barrier (kJ/mol) | reaction energy (kJ/mol) | kind |
|---|---|---|---|
| F.NC1(C=O)CCC1 | 197 ± 2 | 64 ± 2 | loss of hydrogen fluoride |
| C=C.C=C(N)C(O)F | 271 ± 9 | 97 ± 2 | retro-[2+2] cycloaddition |
| NC1CCC1.O=CF | 382 ± 2 | 65 ± 2 |  |
| CCCC(=N)C(O)F | 392 ± 2 | -24 ± 2 |  |

**CC(CS)C(=O)NO**

| product | barrier (kJ/mol) | reaction energy (kJ/mol) | kind |
|---|---|---|---|
| C[C@H]1CS[C@@]1(O)NO | 166 ± 2 | 76 ± 2 |  |
| CC1CSC1=O.NO | 183 ± 3 | 91 ± 2 |  |
| C/C(CS)=C(/O)NO | 308 ± 2 | 102 ± 2 | [1,3] hydrogen shift |
| C=S.CCC(=O)NO | 351 ± 2 | 121 ± 2 |  |
| CC(S)CC(=O)NO | 395 ± 3 | -1 ± 2 |  |

**CN(C)SC(N)=O**

| product | barrier (kJ/mol) | reaction energy (kJ/mol) | kind |
|---|---|---|---|
| CN(C)SC(=N)O | 206 ± 2 | 59 ± 2 | [1,3] hydrogen shift |
| C=NC.NC(O)=S | 237 ± 2 | 55 ± 2 |  |
| CNC.O=C1NS1 | 279 ± 3 | 208 ± 2 | loss of dimethylamine |
| CN1CC(N)(O)S1 | 366 ± 9 | 116 ± 2 |  |

**F[C@H]1C[C@@]12CO2**

| product | barrier (kJ/mol) | reaction energy (kJ/mol) | kind |
|---|---|---|---|
| C=C=O.C=CF | 178 ± 9 | -79 ± 2 | loss of ketene |
| C=CC1(F)CO1 | 210 ± 2 | -104 ± 2 |  |
| O=C[C@@H]1C[C@@H]1F | 251 ± 9 | -140 ± 2 |  |
| C=C1COC1F | 267 ± 2 | -106 ± 2 |  |
| OCC1=CC1F | 310 ± 2 | -22 ± 2 |  |
| OCC1=C(F)C1 | 354 ± 2 | 31 ± 2 |  |

**C=C(CO)O/C=C/C**

| product | barrier (kJ/mol) | reaction energy (kJ/mol) | kind |
|---|---|---|---|
| CC1CO/C(=C\O)C1 | 271 ± 8 | -82 ± 1 |  |
| C=C=CO.CCC=O | 277 ± 1 | 91 ± 1 |  |

**CC1=C(N)CCC1N**

| product | barrier (kJ/mol) | reaction energy (kJ/mol) | kind |
|---|---|---|---|
| CC1=CCC=C1N.N | 246 ± 3 | 50 ± 2 | loss of ammonia |
| CC1=CCCC1(N)N | 274 ± 2 | 2 ± 2 | [1,3] shift of a group |
| C/C=C(/N)CCC=N | 312 ± 2 | 66 ± 2 |  |
| C[C@]12N[C@H]1CC[C@@H]2N | 349 ± 2 | 80 ± 2 |  |
| C=C(N)/C(C)=C(\C)N | 399 ± 2 | 49 ± 2 |  |
| CC/C(N)=C(/C)C=N | 416 ± 2 | 40 ± 2 |  |
| CCC(N)C(C)=C=N | 426 ± 3 | 104 ± 2 |  |